Lowest calculated barriers found (electronic energies, gas phase; products apart; closed-shell steps only; machine-learned potential)

CC(N)C(=C=O)/C(=C\N)CO

| product | reaction energy (kcal/mol) | barrier (kcal/mol) |
|---|---|---|
| CC(N)/C(C=O)=C(/C=N)CO | 0.1 ± 0.8 | 38.7 ± 0.8 |
| C[C@H](N)[C@@H]1C(=O)[C@]1(C=N)CO | 21.5 ± 0.8 | 45.7 ± 0.8 |
| CC(N)C1=C(O)OC/C1=C/N | -10.7 ± 0.8 | 48.9 ± 0.8 |
| C[C@H](N)[C@H]1C(=O)OC/C1=C/N | -29.4 ± 0.8 | 54.1 ± 0.8 |
| C=O.CC(N)C(=C=CN)C=O | 33.0 ± 0.8 | 68.6 ± 2.2 |

---

CC1=NCO[Si](C)(C)C1C

| product | reaction energy (kcal/mol) | barrier (kcal/mol) |
|---|---|---|
| C=C1NCO[Si](C)(C)C1C | 4.0 ± 0.7 | 63.6 ± 0.7 |
| C=N/C(C)=C(/C)[Si](C)(C)O | 7.5 ± 0.7 | 67.9 ± 0.7 |
| C.CC1=C[Si](C)(C)OC=N1 | 5.6 ± 0.7 | 75.4 ± 0.7 |
| C/C(=N/C=O)C(C)[SiH](C)C | 32.6 ± 0.7 | 76.7 ± 0.7 |